[R]C=CC=O with hydrogen bromide (addition): computed barriers against R (electronic energies, gas phase; relative to separate molecules; lowest routes found; ±0.6 kcal/mol)

R = trifluoromethyl: Br.O=C/C=C/C(F)(F)F → O/C=C\C(Br)C(F)(F)F

barrier, reaction energy (kcal/mol)
R = trifluoromethyl, 13, -11
R = isopropenyl, 8, -5
R = chloromethyl, 7, -12
R = bromo, 9, -9
R = 4-methoxyphenyl, 3, -7